Computed barriers for different R in [R]c1ccccc1 with hydrogen bromide (addition) (gas phase, no zero-point energy; relative to separate molecules; lowest routes found; ±0.8 kcal/mol)

R = oxiranyl: Br.c1ccc(C2CO2)cc1 → BrC1(C2CO2)C=CCC=C1

| R | barrier (kcal/mol) | reaction energy (kcal/mol) |
|---|---|---|
| tert-butyl | 34.2 | 13.3 |
| isopropyl | 34.2 | 12.8 |
| oxiranyl | 36.2 | 14.3 |
| silyl | 37.4 | 13.3 |
| dihydroxyboryl | 37.8 | 14.0 |
| chloro | 39.5 | 16.2 |
| formyl | 41.7 | 17.4 |